Calculated relative energies of isomers, kcal/mol (gas phase, no zero-point energy; best shapes found; machine-learned potential, ±0.7 kcal/mol)

C[C@]1(CS)OC[C@H](O)NC1=O  0
CC(CS)(OCC=O)C(N)=O  11
C[C@]1(CS)OC[C@H](O)N=C1O  13
CC(CS)(OCC=O)C(=N)O  24

CC1=NCOC(Cl)=C1  0
C=C(Cl)/C(C)=N\C=O  5
C[C@]12C[C@@]1(Cl)OC=N2  10
CC1(NC=O)C=C1Cl  32